Computed reactions, easiest found (gas phase, no zero-point energy; reactants and products apart)

product, barrier, reaction energy (eV)

N.O=C[SiH2]Cl
NC(O)[SiH2]Cl	1.10 ± 0.02	-0.63 ± 0.02
N[SiH](Cl)C=O.[H][H]	1.54 ± 0.02	-0.54 ± 0.02
[NH3+][SiH](Cl)[CH-]O	2.19 ± 0.02	0.58 ± 0.02

* * *

C=C(C)SC(=C)OC#N
C#CSC(=C)C.N=C=O	1.71 ± 0.03	0.20 ± 0.03
C#CC.CC(=S)OC#N	2.34 ± 0.03	1.08 ± 0.03

* * *

C=P.[SiH3]Cl
PC[SiH2]Cl	1.09 ± 0.01	-1.59 ± 0.01
[SiH3]CPCl	1.37 ± 0.01	-0.70 ± 0.01
[SiH3]PCCl	1.85 ± 0.01	0.03 ± 0.01
C=P[SiH2]Cl.[H][H]	2.17 ± 0.01	0.04 ± 0.01
C=P[SiH3].Cl	2.44 ± 0.01	0.80 ± 0.01

* * *

BC.N#Cc1ccc([SiH2]Cl)cc1
CB[C@@H]1C=C(C#N)C=C[C@H]1[SiH2]Cl	0.74 ± 0.04	-0.01 ± 0.04
CBC1C=C(C#N)CC=C1[SiH2]Cl	1.64 ± 0.04	-0.13 ± 0.04
CB[C@]1(C#N)C=C[C@@H]([SiH2]Cl)C=C1	1.81 ± 0.04	0.09 ± 0.04

* * *

Cl[SiH2]Cc1ccccc1.FB(F)F
FB(F)Cl.F[SiH2]Cc1ccccc1	1.11 ± 0.04	0.30 ± 0.04

* * *

C=COC.N[SiH2]Cl
COC(Cl)C[SiH2]N	1.54 ± 0.02	0.28 ± 0.02
COCC[SiH](N)Cl	1.94 ± 0.02	-1.31 ± 0.02
C=C.CO[SiH](N)Cl	2.05 ± 0.02	-1.61 ± 0.02
C=CN.CO[SiH2]Cl	2.24 ± 0.02	-0.41 ± 0.02
COC(C)N[SiH2]Cl	2.26 ± 0.02	-0.87 ± 0.02
C.C=CO[SiH](N)Cl	2.79 ± 0.02	-2.01 ± 0.02
COCCN[SiH2]Cl	3.24 ± 0.02	-0.54 ± 0.02

* * *

N#CC[SiH2]Cl.S
N=C(S)C[SiH2]Cl	2.05 ± 0.02	-0.28 ± 0.02
SN[C]C[SiH2]Cl	2.52 ± 0.02	1.93 ± 0.02

* * *

C[Si](C)(C)[SiH2]Cl.S
C[SiH](C)C.S[SiH2]Cl	1.69 ± 0.02	-0.63 ± 0.02
C[Si](C)(C)[SiH](S)Cl.[H][H]	1.73 ± 0.02	-0.53 ± 0.02
C.C[Si](C)(Cl)[SiH2]S	1.95 ± 0.02	-0.83 ± 0.02